[R]CC(=O)OC(C)=O with formic acid (addition): calculated barriers against R (gas phase, electronic energies; relative to separate molecules; lowest routes found; from a machine-learned potential, ±0.5 kcal/mol)

R = cyclobutyl: CC(=O)OC(=O)CC1CCC1.O=CO → CC(=O)O/C(=C/C1CCC1)OC(O)O

barrier, reaction energy (kcal/mol)
R = H, 38.0, 18.4
R = cyclobutyl, 38.4, 17.1
R = hydroxymethyl, 39.9, 18.5
R = isopropenyl, 40.8, 16.8
R = methyl, 44.0, 20.2